Computed activation energies (gas phase, electronic energies; relative to separate molecules; closed-shell steps only)

Start: C1=NC12NCO2.C=CC1=NC1C

| product | barrier (kcal/mol) | kind |
|---|---|---|
| C[C@H]1C2=CCN3[C@H](N21)[C@]31NCO1 | 14.0 ± 0.8 | [4+2] cycloaddition |
| C[C@H]1C2=CCN3[C@@H](N21)[C@]31NCO1 | 15.7 ± 0.8 | [4+2] cycloaddition |

Start: C=C/C(NC)=C(/C)N

| product | barrier (kcal/mol) | kind |
|---|---|---|
| C/C=C(/NC)C(C)=N | 30.0 ± 0.6 | [1,5] hydrogen shift |
| CNC1=CCC1(C)N | 48.6 ± 0.6 | ring closure (ring of 4) |
| C=C/C(=N\C)C(C)N | 65.5 ± 0.6 | [1,3] hydrogen shift |

Start: CC1=C(C)C2=C(N1)N2

| product | barrier (kcal/mol) | kind |
|---|---|---|
| CC1=C=C([NH-])[NH+]=C1C | 3.3 ± 0.6 | ring opening |

Start: CO[C@](Br)(/C=C\N)[C@@H](C)P

| product | barrier (kcal/mol) | kind |
|---|---|---|
| CO[C@]1([C@@H](Br)CN)P[C@@H]1C | 57.3 ± 2.1 |  |

Start: C=C(C[SiH3])C(F)CC

| product | barrier (kcal/mol) | kind |
|---|---|---|
| CC/C=C(\C)C[SiH2]F | 56.3 ± 2.1 |  |
| C=C(/C=C/C)C[SiH3].F | 58.5 ± 0.6 | loss of hydrogen fluoride |
| C/C(=C/F)C[SiH3].C=C | 60.7 ± 0.6 | loss of ethylene |
| C/C(=C\F)C[SiH3].C=C | 61.4 ± 0.6 | loss of ethylene |
| C=C(CCC)C[SiH2]F | 61.5 ± 0.6 |  |
| CC[C@]1(F)C[C@@H]1C[SiH3] | 82.2 ± 0.6 |  |

Start: C[C@H](CO)[C@]1(C)CC1=O

| product | barrier (kcal/mol) | kind |
|---|---|---|
| C[C@@H]1CO[C@@]2(O)C[C@@]12C | 36.4 ± 0.4 |  |
| C=C(O)C(=C)C(C)CO | 43.1 ± 0.4 |  |
| CC(=O)/C(C)=C(/C)CO | 45.4 ± 0.4 |  |
| C=C(C(C)=O)C(C)CO | 47.1 ± 0.4 |  |
| C[C@@H]1COC(=O)C[C@H]1C | 51.7 ± 0.4 |  |

Start: C1N=NSCN1.N=CCN(O)Br

| product | barrier (kcal/mol) | kind |
|---|---|---|
| Br.C1N=NSCN1.N=C/C=N\O | 25.8 ± 0.8 | loss of hydrogen bromide |

Start: Cl[C@]12CO[C@H]1CCO2

| product | barrier (kcal/mol) | kind |
|---|---|---|
| C1CC2=C(CO2)O1.Cl | 63.8 ± 0.6 | loss of hydrogen chloride |
| OCC1(Cl)C=CCO1 | 65.4 ± 0.6 |  |
| C1=C2OCCC2O1.Cl | 68.2 ± 0.6 | loss of hydrogen chloride |
| O=C1COC1CCCl | 75.3 ± 0.6 |  |
| Cl[C@@]12CO[C@@H](CO1)C2 | 91.0 ± 0.6 |  |
| C=C[C@@H]1[OH+]C[C@@]1([O-])Cl | 116.0 ± 0.6 |  |

Start: CCCC(C)(O)C(C)(C)NC

| product | barrier (kcal/mol) | kind |
|---|---|---|
| CCCC(C)=O.CNC(C)C | 84.5 ± 0.8 |  |

Start: C=CC1(N=C)CNO1

| product | barrier (kcal/mol) | kind |
|---|---|---|
| C=CC(CN[O-])=[N+]=C | 42.3 ± 2.1 | ring opening |
| C=C/C(=N/C)ON=C | 45.6 ± 2.1 |  |
| C#N.C/C=C1/CNO1 | 46.0 ± 0.6 | loss of hydrogen cyanide |

Start: CO[C@](C)([C@H](C)Cl)N(C)C

| product | barrier (kcal/mol) | kind |
|---|---|---|
| C=C(C(C)Cl)N(C)C.CO | 54.1 ± 0.8 | loss of methanol |
| C=CC(C)(OC)N(C)C.Cl | 58.0 ± 0.7 | loss of hydrogen chloride |
| C=C(OC)C(C)Cl.CNC | 63.3 ± 0.7 | loss of dimethylamine |
| CC(=O)C(C)Cl.CN(C)C | 68.4 ± 0.7 |  |

Start: CC1=CC(Br)CS1

| product | barrier (kcal/mol) | kind |
|---|---|---|
| CC1=C[CH-]C[S+]1Br | 25.8 ± 0.5 |  |
| Br.Cc1cccs1 | 28.5 ± 0.5 | loss of hydrogen bromide |
| CC1=CCC(Br)S1 | 54.9 ± 0.5 |  |
| CC(=S)[C@H]1C[C@H]1Br | 70.7 ± 2.1 | [1,3] shift of a group |
| CC(=S)/C=C(\C)Br | 77.9 ± 0.5 |  |